Loss of water, calculated barrier and reaction energy (gas phase, no zero-point energy; products apart; closed-shell steps only; ±0.6 kcal/mol)

(barrier, reaction energy; kcal/mol)
C=C=C(NC)C(C)(O)O>>C=C=C(NC)C(C)=O.O  42  5
C=C(NC)C(C)(O)O>>C=C(NC)C(C)=O.O  47  5
N[C@H](O)[C@H]1OCSC1=O>>N=CC1OCSC1=O.O  59  15
C/N=C/C(N)O>>C/N=C/C=N.O  59  14
ONCC(C#CF)CCC[SiH3]>>N=CC(C#CF)CCC[SiH3].O  62  -24
CSC(O)CNO>>CSNCC=O.O  64  -16
O[C@H]1C=C(P)CC[C@@H]1F>>FC1=CC=C(P)CC1.O  78  11
NC[C@]1(O)CC[C@@]1(S)Br>>N/C=C1\CCC1(S)Br.O  79  14